[1,2] hydrogen shift, calculated (gas phase, electronic energies; closed-shell steps only)

(reaction energy, barrier; kJ/mol)
CCOC#C/C(N)=N\O | CCOC#C/C(N)=[NH+]\[O-] | 56 ± 3 | 236 ± 3
CCC1C(C)=NS/C1=N\C | CCC1=C([N-]C)[S+]=NC1C | 200 ± 9 | 225 ± 3
CCCC1=C(C)NC=CC1 | CCCC1=CCC=[NH+][C-]1C | 111 ± 3 | 321 ± 9
C/C=C1\N=CCN1C#N | C/C=C1\[N-]CC=[N+]1C#N | 212 ± 9 | 263 ± 3
C/C(=N\S)C(N)[SiH2]C(C)C | C/C(=[NH+]\[S-])C(N)[SiH2]C(C)C | 10 ± 3 | 215 ± 3
CS[C@H]1C=N[C@@](C)(CCl)O1 | CS[C@H]1[C]N[C@@](C)(CCl)O1 | 136 ± 3 | 330 ± 3